Calculated reactions (electronic energies, gas phase; relative to separate molecules; from a machine-learned potential)

reaction, barrier (kJ/mol)
C=CC(=O)OC(=C)C(=O)O>>C=CC1(O)OC(=C)C(=O)O1  184 ± 2
C=CC(=O)OC(=C)C(=O)O>>O=C=CCCC(=O)C(=O)O  189 ± 2
C=CC(=O)OC(=C)C(=O)O>>C=C1OC(=O)CCOC1=O  276 ± 2
C=CC(=O)OC(=C)C(=O)O>>C=C=C=O.CC(=O)C(=O)O  300 ± 2
O=C1[C@@H](Cl)N[C@]1(Cl)COCCl>>Cl.O=C1C(COCCl)=NC1Cl  162 ± 3
O=C1[C@@H](Cl)N[C@]1(Cl)COCCl>>Cl.O=C1C=NC1(Cl)COCCl  170 ± 3
O=C1[C@@H](Cl)N[C@]1(Cl)COCCl>>O=C1[C@@H](Cl)OC[C@@]1(Cl)NCCl  327 ± 3
O=C1[C@@H](Cl)N[C@]1(Cl)COCCl>>O[C@]12[C@@H](Cl)N1[C@]2(Cl)COCCl  340 ± 3
C=COC#CC.CNC(=S)N=O>>CC#COC1CON=C(NC)S1  94 ± 4